[1,4] hydrogen shift, calculated reaction energy and barrier (gas phase, electronic energies; closed-shell steps only; machine-learned potential, ±0.6 kcal/mol)

(reaction energy, barrier; kcal/mol)
CC#CC(=N)C(=O)O>>CC#CC(=[NH2+])C(=O)[O-]  16.0  17.6
CNC(C)(F)OC#CN(C)C>>C=[N+](C)/[C-]=C/OC(C)(F)NC  14.6  52.0
C#CC(=S)CN(N)CC>>C=C=C([S-])/C=[N+](/N)CC  7.5  61.4
C#CN(C)C(F)OC>>C=[C-][N+](=C)C(F)OC  31.7  66.4
N=C1OC=CCC1=O>>[NH2+]=c1occcc1[O-]  -1.2  76.8
NC1=C[C]OC1=O>>N=C1C=COC1=O  -42.0  99.3